Calculated reactions, lowest barriers found (gas phase, electronic energies; products apart; from a machine-learned potential, ±0.03 eV)

Start: CNCOC(=O)CPS

| product | barrier (eV) | reaction energy (eV) |
|---|---|---|
| C=NC.O=C(O)CPS | 0.94 | 0.76 |
| CNCO/C(O)=C\PS | 3.35 | 1.21 |